Computed reactant, transition state and product (gas phase, no zero-point energy; ±0.5 kcal/mol)

N=CC(=N)C=C=O → N=C(C#[NH+])/C=C/[O-] ([1,4] hydrogen shift)

11
reactant, positions in Å
N -0.60 -1.48 1.75
C -0.30 -0.98 0.62
C 0.02 0.48 0.47
C 0.34 0.92 -0.90
C 0.37 0.11 -1.94
O 0.39 -0.59 -2.86
N -0.01 1.24 1.49
H -0.78 -2.47 1.65
H -0.26 -1.57 -0.30
H 0.58 1.95 -1.10
H 0.22 2.20 1.23

11
transition state, 40.7 kcal/mol above the reactant
N -0.59 -1.65 1.51
C -0.29 -0.78 0.78
C 0.04 0.65 0.53
C 0.32 0.85 -0.83
C 0.23 -0.31 -1.61
O 0.37 -0.60 -2.77
N -0.02 1.34 1.62
H -0.79 -2.63 1.57
H -0.08 -1.18 -0.86
H 0.58 1.81 -1.24
H 0.21 2.31 1.43

11
product, 37.0 kcal/mol relative to the reactant
N -0.60 -1.70 1.51
C -0.31 -0.71 1.01
C 0.03 0.63 0.54
C 0.30 0.75 -0.82
C 0.23 -0.37 -1.70
O 0.44 -0.37 -2.90
N -0.00 1.40 1.61
H -0.84 -2.57 1.94
H -0.05 -1.33 -1.20
H 0.56 1.72 -1.22
H 0.23 2.35 1.35

Changing bonds at start, saddle and product (Å; atoms numbered as listed): C2–H9 1.09, 1.70, 2.31; C5–H9 2.43, 1.19, 1.12


CC#CCOP(C)(=O)OC → C=P(O)(OC)OCC#CC ([1,3] hydrogen shift)

21
reactant, positions in Å
C -0.26 -0.19 2.82
P -0.51 0.77 1.34
O -1.73 1.58 1.30
O 0.82 1.62 1.12
C 0.86 2.97 1.61
O -0.36 -0.34 0.22
C -0.63 0.06 -1.14
C -0.32 -1.06 -2.03
C -0.05 -1.97 -2.77
C 0.29 -3.07 -3.66
H -0.22 0.49 3.67
H -1.10 -0.87 2.95
H 0.67 -0.75 2.75
H 1.73 3.43 1.15
H 0.98 2.98 2.69
H -0.05 3.50 1.33
H -0.01 0.92 -1.39
H -1.68 0.34 -1.22
H 0.46 -2.70 -4.67
H 1.19 -3.57 -3.32
H -0.51 -3.80 -3.70

21
transition state, 67.0 kcal/mol above the reactant
C -0.36 0.04 2.50
P -0.09 0.97 1.09
O -1.47 1.65 1.05
O 1.06 2.03 0.96
C 1.16 3.04 1.97
O 0.21 0.09 -0.17
C -0.86 -0.23 -1.09
C -0.42 -1.32 -1.96
C -0.10 -2.22 -2.69
C 0.31 -3.31 -3.56
H -0.19 0.57 3.43
H -1.62 0.79 1.91
H -0.02 -0.99 2.52
H 2.03 3.63 1.73
H 1.28 2.59 2.95
H 0.27 3.67 1.96
H -1.09 0.66 -1.68
H -1.75 -0.52 -0.53
H 0.49 -2.95 -4.57
H 1.22 -3.78 -3.19
H -0.47 -4.07 -3.61

21
product, 43.3 kcal/mol relative to the reactant
C -0.52 0.13 2.20
P -0.26 1.15 0.95
O -1.41 2.26 0.92
O 1.01 2.08 0.75
C 1.41 2.90 1.85
O -0.13 0.44 -0.45
C -1.11 -0.52 -0.86
C -0.48 -1.52 -1.72
C 0.02 -2.35 -2.43
C 0.65 -3.35 -3.28
H -0.96 0.51 3.11
H -2.22 1.90 1.29
H 0.02 -0.80 2.24
H 2.37 3.32 1.58
H 1.50 2.29 2.75
H 0.69 3.70 2.01
H -1.89 0.02 -1.41
H -1.56 -0.98 0.02
H 0.87 -2.94 -4.26
H 1.59 -3.69 -2.84
H 0.00 -4.21 -3.40

Changing bonds at start, saddle and product (Å; atoms numbered as listed): C1–H12 1.09, 1.58, 2.62; O3–H12 3.02, 1.22, 0.96


O=C1N2[C@@H](Cl)[C@]12O → O=C=NC(Cl)[C]O

9
reactant, positions in Å
O 0.05 -1.89 1.83
C -0.07 -0.94 1.13
N -0.21 0.44 1.26
C -0.73 0.71 -0.07
Cl -0.07 2.16 -0.85
C 0.09 -0.50 -0.28
O 1.18 -0.56 -1.00
H -1.80 0.70 -0.21
H 1.23 0.22 -1.57

9
transition state, 11.0 kcal/mol above the reactant
O 0.18 -1.79 2.09
C -0.03 -0.85 1.44
N -0.28 0.39 1.24
C -0.69 0.62 -0.12
Cl 0.03 2.10 -0.81
C -0.02 -0.66 -0.55
O 1.05 -0.54 -1.25
H -1.76 0.69 -0.26
H 1.18 0.39 -1.55

9
product, 5.1 kcal/mol relative to the reactant
O 0.17 -1.57 2.62
C -0.08 -0.71 1.89
N -0.36 0.31 1.28
C -0.54 0.47 -0.12
Cl 0.23 2.03 -0.64
C -0.00 -0.76 -0.84
O 0.84 -0.49 -1.76
H -1.59 0.59 -0.37
H 1.01 0.48 -1.83

Bond lengths, start to saddle to product (Å; atoms in order): C2–C6 1.49, 2.00, 2.74; N3–C6 1.83, 2.10, 2.41